Computed reactions, easiest found (gas phase, no zero-point energy; products apart; closed-shell steps only; machine-learned potential)

product, barrier, reaction energy (kcal/mol)

From C/C=C/C(NC)OCN
CC/C=C/NC.NC=O	40.9 ± 0.6	-9.6 ± 0.6
CC/C=C\NC.NC=O	43.9 ± 0.7	-8.2 ± 0.6
C/C=C/C=N/C.NCO	47.0 ± 0.6	8.3 ± 0.6
C/C=C/C(=O)NC.CN	66.0 ± 0.7	-11.7 ± 0.6
CC[C@@H]1[C@H](OCN)N1C	75.6 ± 0.6	9.6 ± 0.6

---

From CN(C)/N=C/CNO
C=CNN(C)C.N=O	50.5 ± 0.6	37.0 ± 2.1
C[NH+](C)/N=[C-]/CNO	53.9 ± 0.6	45.4 ± 0.6
CN(C)/N=C/C=N.O	59.4 ± 0.6	-28.9 ± 0.6
CN(C)N/C=C/NO	66.0 ± 0.6	9.0 ± 0.6

---

From C/C=C(/F)OC1(Br)CCC1=O
CC(OC1=C(Br)CC1)C(=O)F	31.0 ± 0.8	-13.0 ± 0.8
C/C=C(/F)OC(Br)=C=O.C=C	57.5 ± 0.8	42.5 ± 0.8
C=C(Br)O/C(F)=C\C.C=C=O	62.2 ± 0.8	23.7 ± 0.8

---

From CCC1=C(C)CC(=C=O)S1
CCc1sc(=O)ccc1C	57.9 ± 0.7	-25.8 ± 0.7
C=C1C[C@@]2(C=O)S[C@@]12CC	77.6 ± 0.7	17.4 ± 0.7
CCC(=S)C(C)C=C=C=O	78.7 ± 2.1	27.9 ± 0.7